Calculated start, saddle point and product (gas phase, electronic energies; ±0.6 kcal/mol)

C=N/C(C#CCl)=C\C → CC1CN=C1C#CCl (ring closure (ring of 4))

Start (Å)
C -0.83 1.29 1.38
N -1.12 0.14 0.92
C -0.47 -0.24 -0.29
C -1.36 -0.46 -1.38
C -2.13 -0.60 -2.30
Cl -3.17 -0.81 -3.54
C 0.85 -0.48 -0.39
C 1.86 -0.34 0.70
H -1.29 1.61 2.31
H -0.15 1.98 0.88
H 1.20 -0.83 -1.35
H 1.40 -0.20 1.67
H 2.49 -1.23 0.74
H 2.52 0.51 0.52

Saddle point (Å), 41.1 kcal/mol above the start
C -0.35 1.50 1.08
N -1.29 0.56 0.79
C -0.73 0.00 -0.28
C -1.44 -0.63 -1.33
C -2.00 -1.17 -2.26
Cl -2.77 -1.89 -3.50
C 0.70 0.16 -0.22
C 1.52 -0.49 0.87
H -0.16 1.76 2.12
H -0.12 2.26 0.35
H 1.23 0.24 -1.17
H 0.92 -0.68 1.76
H 1.91 -1.44 0.50
H 2.37 0.13 1.14

Product (Å), 0.9 kcal/mol from the start
C -0.14 1.57 0.91
N -1.46 1.04 0.47
C -0.87 0.19 -0.31
C -1.46 -0.79 -1.15
C -1.87 -1.65 -1.89
Cl -2.46 -2.80 -2.88
C 0.57 0.56 -0.03
C 1.43 -0.51 0.61
H 0.03 1.41 1.98
H -0.01 2.63 0.68
H 1.06 1.02 -0.88
H 0.93 -0.94 1.48
H 1.64 -1.31 -0.09
H 2.38 -0.09 0.94

Changing bonds at start, saddle and product (Å; atoms numbered as listed): C1–C7 3.02, 2.15, 1.55